Calculated relative energies of isomers, kcal/mol (electronic energies, gas phase; best shapes found; machine-learned potential)

C=[O+]CC(=O)O < [O+]#CCOCO < C=[O+]C=C(O)O < C=C(O)[OH+]C=O
0.0, 3.2 ± 0.3, 11.4 ± 0.3, 14.7 ± 0.2

---

CC[Si](=O)OC#CC(C)=O < CC(=O)C#CO[Si]1(O)CC1 < CC([C]O[Si]1(O)CC1)=C=O
0.0, 4.7 ± 0.7, 18.7 ± 0.7

---

C=CC1(O)CCP(O)C1 < CP1CCC(=O)C1CO < O=C1CCP(CCO)C1 < OC[C@H]1P2CC[C@]1(O)C2 < OCCC1(O)CC=PC1
0.0, 2.7 ± 0.6, 4.0 ± 0.6, 13.2 ± 0.6, 16.2 ± 0.6

---

CS/C=C1\C(=O)OC(=O)C1C < COC(=O)C(C)C(=C=O)C=S < COC1=C(C)C(C=S)C(=O)O1 < CO/C(O)=C(\C)C(=C=O)C=S < C=[O+]C(=O)C(C)/C(C=O)=C/[S-]
0.0, 27.4 ± 0.8, 35.6 ± 0.8, 52.8 ± 0.8, 82.7 ± 2.1